Computed reactions and their energies (electronic energies, gas phase; relative to separate molecules; closed-shell steps only; machine-learned potential)

reaction, reaction energy (kcal/mol)
C=C/C=C/OC.CC(=O)OCBr>>COC/C=C\CCC(=O)OCBr  -13.0 ± 0.8
OC#CC1(S)CCCC1>>[OH+]=C=CC1([S-])CCCC1  +40.3 ± 2.1
OC#CC1(S)CCCC1>>O/C=C1/SC12CCCC2  -17.8 ± 0.6
OC#CC1(S)CCCC1>>O=C=CC1(S)CCCC1  -31.0 ± 0.6
OC#CC1(S)CCCC1>>CCCCC(=S)C#CO  +7.6 ± 0.6